Isomers by computed energy, kcal/mol (electronic energies, gas phase; best shapes found)

| isomer | energy |
|---|---|
| C=CC(OC(C)=O)OC(F)(F)F | 0.0 |
| CC(=O)OC/C=C/OC(F)(F)F | 2.1 ± 0.8 |
| CC(=O)OC/C=C\OC(F)(F)F | 2.2 ± 0.8 |
| CC1(O)CC=C(OC(F)(F)F)O1 | 4.8 ± 0.8 |
| C=C1O[C@@H](OC(F)(F)F)[C@@H](C)O1 | 10.2 ± 0.8 |
| C=CC(OC(=C)O)OC(F)(F)F | 27.0 ± 0.8 |

| isomer | energy |
|---|---|
| C=CC(O)OC(C)=O | 0.0 |
| CC(=O)OC/C=C/O | 3.6 ± 0.3 |
| C=C1O[C@@H](C)[C@@H](O)O1 | 12.7 ± 0.3 |
| C[C@@]12C[C@@H](O1)[C@H](O)O2 | 26.5 ± 0.3 |
| C=CC(O)OC(=C)O | 28.2 ± 0.3 |